Calculated reactions (gas phase, electronic energies; relative to separate molecules; closed-shell steps only; machine-learned potential)

reactant: FP1CCO1.O[C@H]1OC[C@@H]1S
product: CCOP(F)S[C@H]1CO[C@@H]1O
barrier: 55.8 ± 0.8 kcal/mol

---

reactant: O=C=CCC(Cl)S[SiH3]
product: O=C[C@H]1C[C@H](Cl)S[SiH2]1
barrier: 30.1 ± 0.6 kcal/mol

reactant: O=C=CCC(Cl)S[SiH3]
product: O=C[C@H]1C[C@@H](Cl)S[SiH2]1
barrier: 30.7 ± 0.6 kcal/mol

reactant: O=C=CCC(Cl)S[SiH3]
product: O=C=CCC=S.[SiH3]Cl
barrier: 39.6 ± 0.6 kcal/mol

---

reactant: O=C(/C=C(\[O-])CC1CC1)CCF
product: [CH2-][C@H]1CC(=O)[C@H](C(=O)CCF)C1
barrier: 64.5 ± 0.9 kcal/mol

reactant: O=C(/C=C(\[O-])CC1CC1)CCF
product: O=C(CCF)CC(=O)C[C-]1CC1
barrier: 65.5 ± 0.9 kcal/mol

reactant: O=C(/C=C(\[O-])CC1CC1)CCF
product: O=C(CCF)C/C([O-])=C/C1CC1
barrier: 68.3 ± 0.8 kcal/mol

reactant: O=C(/C=C(\[O-])CC1CC1)CCF
product: O=C1C[CH-]CCC1C(=O)CCF
barrier: 73.3 ± 2.2 kcal/mol

reactant: O=C(/C=C(\[O-])CC1CC1)CCF
product: C=C([O-])C(CF)C(=O)CC1CC1
barrier: 97.0 ± 0.8 kcal/mol

---

reactant: CB(N)C/C(C#CN)=C/O
product: CB(N)CC(=C=CN)C=O
barrier: 35.4 ± 0.7 kcal/mol

reactant: CB(N)C/C(C#CN)=C/O
product: N/C=C1/CB(N)C/C1=C/O
barrier: 59.1 ± 2.1 kcal/mol

reactant: CB(N)C/C(C#CN)=C/O
product: C=[B-](N)CC(=C=CN)C=[OH+]
barrier: 59.8 ± 2.1 kcal/mol

reactant: CB(N)C/C(C#CN)=C/O
product: CB(N)CC(=C=C=N)CO
barrier: 75.3 ± 0.7 kcal/mol

---

reactant: OC1NC(Cl)=C1S
product: N=C(Cl)/C(S)=C/O
barrier: 15.4 ± 0.5 kcal/mol

reactant: OC1NC(Cl)=C1S
product: N=C(Cl)/C(S)=C\O
barrier: 29.5 ± 0.5 kcal/mol

reactant: OC1NC(Cl)=C1S
product: O.SC1=C(Cl)N=C1
barrier: 64.5 ± 0.5 kcal/mol

reactant: OC1NC(Cl)=C1S
product: OC1=N[C@H](Cl)[C@H]1S
barrier: 73.8 ± 0.5 kcal/mol

reactant: OC1NC(Cl)=C1S
product: OC1(Cl)NC=C1S
barrier: 76.9 ± 0.5 kcal/mol

---

reactant: CC1(C)OCC=C1N
product: C=C(C)/C(N)=C\CO
barrier: 66.8 ± 0.6 kcal/mol

reactant: CC1(C)OCC=C1N
product: C.Cc1occc1N
barrier: 71.3 ± 0.6 kcal/mol

reactant: CC1(C)OCC=C1N
product: CC1(C)OCCC1=N
barrier: 73.1 ± 0.6 kcal/mol

---

reactant: CC(=O)NC=S.CC(C)(Br)N=O
product: CC(=O)/N=C\SONC(C)(C)Br
barrier: 42.1 ± 0.8 kcal/mol

---

reactant: CCC(C)N(C)N(S)NC
product: CCC(C)[NH+](C)N([S-])NC
barrier: 27.8 ± 0.7 kcal/mol

reactant: CCC(C)N(C)N(S)NC
product: CCC(C)N(C)N=S.CN
barrier: 30.4 ± 0.7 kcal/mol

reactant: CCC(C)N(C)N(S)NC
product: C/N=N\S.CCC(C)NC
barrier: 85.5 ± 0.7 kcal/mol